Easiest reactions found, calculated (gas phase, electronic energies; reactants and products apart)

C=[N+](C)[O-].CS(=O)(=O)C1=CC1
* CN1C[C@@]2(S(C)(=O)=O)C[C@H]2O1, barrier -4 ± 1 kcal/mol   ΔE -61 ± 1 kcal/mol  ([3+2] cycloaddition)
* CN1CCC(S(C)(=O)=O)=CO1, barrier 34 ± 1 kcal/mol   ΔE -76 ± 1 kcal/mol
* C=S(=O)(OCN(C)O)C1=CC1, barrier 37 ± 1 kcal/mol   ΔE 34 ± 1 kcal/mol  (addition)
* CON(C)CS(=O)(=O)C1=CC1, barrier 67 ± 1 kcal/mol   ΔE -8 ± 1 kcal/mol
C1=CC1.C=P(C)(C)C
* CP(C)(C)(C)C1=CC1, barrier 21 ± 1 kcal/mol   ΔE -6 ± 1 kcal/mol  (addition)
* C.C=P(C)(C)C1=CC1, barrier 80 ± 1 kcal/mol   ΔE -7 ± 1 kcal/mol
O=C1CC2(C=N2)C(=O)OC=N1
* O=C/N=C1/CC2(C=N2)C(=O)O1, barrier 42 ± 1 kcal/mol   ΔE -7 ± 1 kcal/mol  ([1,5] shift of a group)
* N#CC1CC(=O)N=COC1=O, barrier 45 ± 2 kcal/mol   ΔE -38 ± 1 kcal/mol
* [C-]#[N+]C1CC(=O)N=COC1=O, barrier 45 ± 1 kcal/mol   ΔE -15 ± 1 kcal/mol
* [C-]#[N+]C1=C(O)OC=NC(=O)C1, barrier 46 ± 1 kcal/mol   ΔE -4 ± 1 kcal/mol
* N=C=C1CC(=O)N=COC1=O, barrier 47 ± 1 kcal/mol   ΔE -17 ± 1 kcal/mol
* C=C1N=CC(N=C=O)OC1=O, barrier 51 ± 1 kcal/mol   ΔE -33 ± 1 kcal/mol
C=C1NCCNC1S
* C=C1NCC[NH2+]C1[S-], barrier 33 ± 1 kcal/mol   ΔE 21 ± 1 kcal/mol  ([1,3] hydrogen shift)
* C=C1C=NCCN1.S, barrier 35 ± 1 kcal/mol   ΔE 12 ± 1 kcal/mol  (loss of hydrogen sulfide)
* CC1=NCCNC1S, barrier 64 ± 1 kcal/mol   ΔE -6 ± 1 kcal/mol  ([1,3] hydrogen shift)
* C=CNC(S)C(C)=N, barrier 72 ± 1 kcal/mol   ΔE 8 ± 1 kcal/mol
* C/C(=C/S)NCC=N, barrier 74 ± 1 kcal/mol   ΔE 6 ± 1 kcal/mol
COC1=NC(C=S)SCC1
* CO/C(CC=S)=N/C=C\S, barrier 38 ± 1 kcal/mol   ΔE 17 ± 1 kcal/mol
* COC1=NC2(CS2)SCC1, barrier 46 ± 1 kcal/mol   ΔE -2 ± 1 kcal/mol
* C=C(/N=C/C=S)OC.C=S, barrier 57 ± 1 kcal/mol   ΔE 52 ± 1 kcal/mol  (retro-[4+2] cycloaddition)
* COC(=C/CS)/N=C\C=S, barrier 71 ± 1 kcal/mol   ΔE 31 ± 1 kcal/mol
* COC(CC=S)/N=C/C=S, barrier 75 ± 1 kcal/mol   ΔE 31 ± 1 kcal/mol
C1=CC1.CBC
* CB(C)C1CC1, barrier -2 ± 1 kcal/mol   ΔE -65 ± 1 kcal/mol  (addition)
* CB[C@@H]1C[C@@H]1C, barrier 6 ± 1 kcal/mol   ΔE -54 ± 1 kcal/mol
* C=CCB(C)C, barrier 25 ± 1 kcal/mol   ΔE -67 ± 1 kcal/mol
* C.CBC1=CC1, barrier 28 ± 1 kcal/mol   ΔE -10 ± 1 kcal/mol
* C.CBC1C=C1, barrier 32 ± 1 kcal/mol   ΔE -5 ± 1 kcal/mol
* CBCC1CC1, barrier 74 ± 1 kcal/mol   ΔE -48 ± 1 kcal/mol  (addition)
C=CO.OCCC1=CC1
* CC(O)OCCC1=CC1, barrier 48 ± 1 kcal/mol   ΔE -23 ± 1 kcal/mol  (addition)
C/C=N/CCO
* CC1NCCO1, barrier 53 ± 1 kcal/mol   ΔE -5 ± 1 kcal/mol
* C=NCC.C=O, barrier 54 ± 1 kcal/mol   ΔE 25 ± 1 kcal/mol  (loss of formaldehyde)
* C=CNCCO, barrier 70 ± 1 kcal/mol   ΔE 6 ± 1 kcal/mol  ([1,3] hydrogen shift)
* C=C/N=C/C.O, barrier 70 ± 1 kcal/mol   ΔE 10 ± 1 kcal/mol  (loss of water)